Computed reactions and barriers (gas phase, electronic energies; reactants and products apart; closed-shell steps only; from a machine-learned potential)

reactant: C/C=C(\F)[C@@H:1]1[O:2][C:3](=O)[C@@H:4]1C
product: C/C=C(F)/[CH:1]=[CH:4]\C.O=[C:3]=[O:2]
bonds: broken C1–O2, C3–C4
barrier: 38.5 ± 0.7 kcal/mol
reaction energy: -13.7 ± 0.7 kcal/mol

reactant: C/C=C(\F)[C@@H:1]1[O:2][C:3](=O)[C@@H:4]1C
product: C/C=C(\F)[CH:1]=[O:2].C[CH:4]=[C:3]=O
bonds: broken C1–C4, O2–C3
barrier: 56.7 ± 0.7 kcal/mol
reaction energy: 32.1 ± 0.7 kcal/mol

reactant: C/[CH:1]=C(\F)[C@@H:2]1OC(=O)[C@@H:3]1[CH3:4]
product: C[CH2:1]/C(F)=[CH:2]/OC(=O)[CH:3]=[CH2:4]
bonds: broken C2–C3, C4–H5; formed C1–H5
barrier: 58.0 ± 0.7 kcal/mol
reaction energy: 6.3 ± 0.7 kcal/mol

reactant: C/C=C(\F)[C@@H]1[O:1][C:2](=O)[C@@H:3]1C
product: C/C=C(\F)C([OH:1])[C:3](C)=[C:2]=O
bonds: broken O1–C2, C3–H4; formed O1–H4
barrier: 80.2 ± 0.7 kcal/mol
reaction energy: 18.7 ± 0.7 kcal/mol

reactant: C/C=C(\F)[C@@H]1OC(=[O:1])[C@@H:2]1C
product: C/C=C(\F)C1OC([OH:1])=[C:2]1C
bonds: broken C2–H3; formed O1–H3
barrier: 92.0 ± 0.7 kcal/mol
reaction energy: 31.6 ± 0.7 kcal/mol

---

reactant: CC1(O[CH3:3])NO1.N/[CH:1]=C/C=[CH:2]/P
product: C[C@]1(O[CH2:3][C@@H:1](N)/C=C\[CH2:2]P)NO1
bonds: broken C3–H4; formed C1–C3, C2–H4
barrier: 55.5 ± 0.8 kcal/mol
reaction energy: -15.6 ± 0.8 kcal/mol

---

reactant: C[C:1]1=C([SH:2])CC1.C[C:3](C=N)=[O:4]
product: C[C@:1]1([C@:3](C)(C=N)[OH:4])CCC1=[S:2]
bonds: broken S2–H5; formed C1–C3, H5–O4
barrier: 20.7 ± 0.8 kcal/mol
reaction energy: -20.4 ± 0.8 kcal/mol

reactant: CC(=O)[CH:3]=[NH:4].S[C:2]1=C([CH3:1])CC1
product: CC(=O)[C@@H:3]([C@:2]1(S)CCC1=[CH2:1])[NH2:4]
bonds: broken C1–H5; formed C2–C3, H5–N4
barrier: 28.8 ± 0.8 kcal/mol
reaction energy: -19.2 ± 0.8 kcal/mol

reactant: C[C:1]1=C([SH:2])CC1.C[C:3](C=N)=[O:4]
product: C[C@:1]1([O:4][C@@H:3](C)C=N)CCC1=[S:2]
bonds: broken S2–H5; formed C1–O4, H5–C3
barrier: 35.6 ± 0.8 kcal/mol
reaction energy: -5.5 ± 0.8 kcal/mol

reactant: C[C:1]1=[C:2](S)CC1.N=CC([CH3:3])=[O:4]
product: C[C@@:1]1([O:4]C(C=N)=[CH2:3])CC[C@H:2]1S
bonds: broken C3–H5; formed C1–O4, C2–H5
barrier: 40.5 ± 0.8 kcal/mol
reaction energy: -4.5 ± 0.8 kcal/mol

---

reactant: CSS[C@H](N)[C@:2](F)([CH2:1]C)[Cl:3]
product: CSSC(N)/[C:2](F)=[CH:1]/C.[ClH:3]
bonds: broken C1–H4, C2–Cl3; formed Cl3–H4
barrier: 51.7 ± 0.7 kcal/mol
reaction energy: 20.4 ± 0.7 kcal/mol

reactant: CC[C@:1](F)([Cl:2])[C@@H:3](N)SSC
product: CC/[C:1](F)=[C:3](/N)SSC.[ClH:2]
bonds: broken C1–Cl2, C3–H4; formed Cl2–H4
barrier: 55.4 ± 0.7 kcal/mol
reaction energy: 16.1 ± 0.7 kcal/mol

reactant: CC[C@@:1](Cl)([F:2])[C@@H:3](N)[S:4]SC
product: CC[C@@:1](Cl)([C@H:3](N)[F:2])[S:4]SC
bonds: broken C1–F2, C3–S4; formed C1–S4, F2–C3
barrier: 63.4 ± 0.7 kcal/mol
reaction energy: -2.2 ± 0.7 kcal/mol

reactant: CC[C@@:1](Cl)([F:2])[C@@H:3](N)SSC
product: CC/[C:1](Cl)=[C:3](\N)SSC.[FH:2]
bonds: broken C1–F2, C3–H4; formed F2–H4
barrier: 68.8 ± 0.7 kcal/mol
reaction energy: 13.0 ± 0.7 kcal/mol

---

reactant: SCO[CH:2]([F:1])[SH:3]
product: SCO[CH:2]=[S:3].[FH:1]
bonds: broken F1–C2, S3–H4; formed F1–H4
barrier: 38.3 ± 0.4 kcal/mol
reaction energy: 2.9 ± 0.4 kcal/mol

reactant: F[CH:1]([SH:2])[O:3]CS
product: F[CH:1]=[S:2].SC[OH:3]
bonds: broken C1–O3, S2–H4; formed O3–H4
barrier: 42.2 ± 0.4 kcal/mol
reaction energy: 16.1 ± 0.4 kcal/mol

reactant: F[CH:1]([SH:2])[O:3][CH2:4][SH:5]
product: F[CH:1]=[O:3].[CH2:4]=[S:5].[SH2:2]
bonds: broken C1–S2, O3–C4, S5–H6; formed S2–H6
barrier: 46.6 ± 0.5 kcal/mol
reaction energy: 19.4 ± 0.4 kcal/mol

reactant: FC(S)[O:1][CH2:2][SH:3]
product: FC(S)[OH:1].[CH2:2]=[S:3]
bonds: broken O1–C2, S3–H4; formed O1–H4
barrier: 47.2 ± 0.4 kcal/mol
reaction energy: 17.0 ± 0.4 kcal/mol

reactant: F[CH:1](S)[O:2][CH2:3]S
product: F[C:1](S)=[O:2].S[CH3:3]
bonds: broken C1–H4, O2–C3; formed C3–H4
barrier: 79.7 ± 2.0 kcal/mol
reaction energy: -9.6 ± 0.4 kcal/mol

---

reactant: C=[C:1](C(C1CC1)=[CH2:4])[S:2][CH3:3]
product: C=[C:1]=C(C1CC1)[CH3:4].[S:2]=[CH2:3]
bonds: broken C1–S2, C3–H5; formed C4–H5
barrier: 53.9 ± 0.6 kcal/mol
reaction energy: 40.3 ± 0.6 kcal/mol

reactant: C=C([S:1][CH3:2])[C:3](C1CC1)=[CH2:4]
product: C=C1[S:1][C:3]1(C1CC1)[CH2:4][CH3:2]
bonds: broken S1–C2; formed S1–C3, C2–C4
barrier: 79.2 ± 2.1 kcal/mol
reaction energy: 2.3 ± 0.6 kcal/mol

reactant: C=C(C(S[CH3:2])=[CH2:1])C1CC1
product: C=C([C-]([S+]=[CH2:2])[CH3:1])C1CC1
bonds: broken C2–H3; formed C1–H3
barrier: 79.6 ± 2.1 kcal/mol
reaction energy: 28.5 ± 0.6 kcal/mol

---

reactant: c1cc(-[c:1]2cn[cH:2]s2)[cH:3]cn1
product: C1=CC2=[C:3](C=N1)[C:1]21C=N[CH2:2]S1
bonds: broken C3–H4; formed C1–C3, C2–H4
barrier: 112.4 ± 0.9 kcal/mol
reaction energy: 72.5 ± 0.8 kcal/mol

---

reactant: ClC1=C2[C:2]3(N=[C:1]13)[CH2:3]2
product: ClC1=[C:1]=N[C:2]C1=[CH2:3]
bonds: broken C1–C2, C2–C3
barrier: 9.3 ± 0.6 kcal/mol
reaction energy: -20.9 ± 0.6 kcal/mol

reactant: ClC1=[C:4]2[C:3]3([C:1]1=[N:2]3)[CH2:5]2
product: ClC([C:1]#[N:2])=[C:4]=[C:3]=[CH2:5]
bonds: broken C1–C3, N2–C3, C4–C5
barrier: 19.8 ± 0.5 kcal/mol
reaction energy: -83.5 ± 0.5 kcal/mol

reactant: C1C2=[C:2]([Cl:1])[C:3]3=N[C:4]123
product: C1C2=[C:2]=[C:3]([Cl:1])N=[C:4]12
bonds: broken Cl1–C2, C3–C4; formed Cl1–C3
barrier: 68.8 ± 0.7 kcal/mol
reaction energy: 4.0 ± 0.5 kcal/mol